Calculated relative energies of isomers, kcal/mol (gas phase, electronic energies; best shapes found; from a machine-learned potential, ±0.6 kcal/mol)

CC(=C=O)C(C)(C)SCl < C/C(Cl)=C1/OC(C)(C)S1 < CC(=C=O)[S+](Cl)[C-](C)C < CC#COC(C)(C)SCl
0, 5, 30, 37

---

CC(CCl)c1ccco1 < C=C=C(C=O)C(C)CCl < CC(C#CCC=O)CCl < CC(C#C/C=C/O)CCl < CC(CCl)C1=C=CCO1
0, 27, 33, 37, 65

---

C/C=C(/C)NC=S < C/C=C(C)\N=C\S < C=C/C(C)=N\CS
0, 11, 20

---

C=C=C(P)C(=S)OCC < C#C/C(P)=C(/S)OCC < C#C/C(P)=C(/[S-])[OH+]CC
0, 18, 47

---

O=CNCOCSO < OS[C@H]1OCN[C@@H]1O < C=N[C@H](O)[C@H](O)SO < NCOC(C=O)SO
0, 11, 13, 20

---

C[C@]1(N)C=C[C@@H](N)C1 < C[C@]1(N)C[C@H]2N[C@H]2C1 ≈ CC(=N)/C=C\C(C)N < C[C@]1([NH3+])[C-]=C[C@@H](N)C1
0, 9, 9, 63

---

CC1(C)CCN=C1F < CC1=CCNC1(C)F < C=CC(C)(C)C(=N)F < C[C@H]1C[C@@]1(C)C(=N)F < CC1(C)[C@H]2CN[C@]21F
0, 3, 12, 15, 44

---

C=C/C(C)=C/C(C)Br < C/C=C(C)/C=C(\C)Br < C=C(Br)/C=C(/C)CC ≈ CC1=C[C@](C)(Br)[C@H]1C
0, 2, 5, 5

---

C[C@H](P)[C@H](Cl)[C@@H](N)F < C[C@@H](Cl)[C@@H](P)[C@@H](N)F < C[C@H](P)[C-](Cl)[C@@H]([NH3+])F
0, 1, 69

---

CC(C=N)CCC(=O)Cl < C[C@]1(C=N)CC[C@H](Cl)O1 < CC(Cl)(C=N)CCC=O < CC1=CNOC(Cl)CC1 < CC1=C[NH+]([O-])C(Cl)CC1
0, 4, 10, 42, 57